Computed activation energies (gas phase, no zero-point energy; relative to separate molecules; closed-shell steps only; ±0.03 eV)

C=C=C(O)C(C)(S)N1C=NC1
  C=C=C(O)C(C)(S)/N=C/N=C   activation energy 1.20 eV  (ring opening)
  C=C=C(O)C(C)([S-])[NH+]1C=NC1   activation energy 1.53 eV  ([1,3] hydrogen shift)
  CC#CO.CC(=S)N1C=NC1   activation energy 2.04 eV
  C1=NCN1.C=C=C(O)C(=C)S   activation energy 2.45 eV

BCOC(Br)(SCCl)C(=C)C
  BCOC(Br)=C(C)C.S=CCl   activation energy 1.83 eV

C[C@H](N)[C@H](S)C=O
  C[C@H](N)[C@@H]1S[C@@H]1O   activation energy 1.63 eV
  CC=N.O/C=C/S   activation energy 1.75 eV
  CC(N)/C(S)=C\O   activation energy 1.97 eV
  C=CN.O/C=C/S   activation energy 2.21 eV
  C[C@@H]1N[C@H](O)[C@H]1S   activation energy 2.22 eV
  CC(=N)C(S)CO   activation energy 2.41 eV
  C[C@H](N)[C@@H]1SC1=O.[H][H]   activation energy 2.73 eV  (loss of hydrogen)
  C=CC(S)C=O.N   activation energy 3.19 eV  (loss of ammonia)
  CCN.O=CC=S   activation energy 3.21 eV
  C=O.CC(N)C=S   activation energy 3.32 eV  (loss of formaldehyde)

N#CC1(C(=O)Br)C=CCO1
  N#Cc1ccco1.O=CBr   activation energy 2.01 eV
  C#N.O=C(Br)c1ccco1   activation energy 2.17 eV  (loss of hydrogen cyanide)
  BrC1=NC12C=CCO2.[C-]#[O+]   activation energy 2.31 eV  (loss of carbon monoxide)
  N#C[C@]12OC=C[C@H]1[C@]2(O)Br   activation energy 2.58 eV

C=C1C(B2CC2)N1C
  C=CC(N=C)B1CC1   activation energy 3.09 eV

N#CC(O)=S.OC1OC=C1Br
  N#CC(=O)S[C@H]1O[C@H](O)[C@@H]1Br   activation energy 0.63 eV  (addition)
  OC1=C=N[C@]2(Br)[C@H](O)O[C@@H]2S1   activation energy 1.30 eV  ([4+2] cycloaddition)
  N#C[C@](O)(S)O[C@H]1OC=C1Br   activation energy 1.85 eV  (addition)